Lowest calculated barriers found (gas phase, electronic energies; products apart; closed-shell steps only)

Reactions of C=C(Br)NCNC
1. Br.C=C=NCNC; Ea = 37 ± 1 kcal/mol   energy change 25 ± 1 kcal/mol
2. C=NC.CC(=N)Br; Ea = 37 ± 1 kcal/mol   energy change 7 ± 1 kcal/mol
3. Br.C#CNCNC; Ea = 40 ± 1 kcal/mol   energy change 36 ± 1 kcal/mol
4. C=C(N)Br.C=NC; Ea = 56 ± 1 kcal/mol   energy change 16 ± 1 kcal/mol
5. CNC/N=C(/C)Br; Ea = 61 ± 1 kcal/mol   energy change -11 ± 1 kcal/mol
Reactions of FC1=CN=NC1
1. Fc1cn[nH]c1; Ea = 29 ± 1 kcal/mol   energy change -26 ± 1 kcal/mol
2. FC1C=NN=C1; Ea = 31 ± 1 kcal/mol   energy change 0 ± 1 kcal/mol
Reactions of OC1[BH2-][S+]2COC1S2
1. O[C@@H]1BSCO[C@@H]1S; Ea = 63 ± 2 kcal/mol   energy change -14 ± 1 kcal/mol
2. [BH3-][S+]1COC(C=O)S1; Ea = 78 ± 1 kcal/mol   energy change 21 ± 1 kcal/mol
Reactions of CCC[SiH2][BH2-][NH2+]/N=C(\C)CC
1. CCC[SiH2][BH-]1[NH2+]N1C(C)CC; Ea = 49 ± 1 kcal/mol   energy change -8 ± 1 kcal/mol
Reactions of C[SiH2]CC1=CCCC1PC
1. C=P.C[SiH2]CC1=CCCC1; Ea = 49 ± 1 kcal/mol   energy change 31 ± 1 kcal/mol
2. C[SiH2]C[C@@]12CCC[C@@H]1P2C; Ea = 57 ± 1 kcal/mol   energy change -1 ± 1 kcal/mol
3. CP.C[SiH2]CC1=CCC=C1; Ea = 59 ± 1 kcal/mol   energy change 23 ± 1 kcal/mol
4. CC/C=C(\C=P/C)C[SiH2]C; Ea = 88 ± 1 kcal/mol   energy change 16 ± 1 kcal/mol
Reactions of C[SiH2]C#CC(C)=S
1. C=C(S)C#C[SiH2]C; Ea = 60 ± 1 kcal/mol   energy change 4 ± 1 kcal/mol
2. CC(=S)C1=C[SiH]1C; Ea = 61 ± 1 kcal/mol   energy change 8 ± 1 kcal/mol
3. CC1=C=C[SiH](C)S1; Ea = 65 ± 1 kcal/mol   energy change 1 ± 1 kcal/mol
Reactions of CC/C(C)=C/SC(C)Cl
1. C=CCl.CCC(C)C=S; Ea = 53 ± 1 kcal/mol   energy change 27 ± 1 kcal/mol
Reactions of C=C1C(C)CN(N)C1(C)C
1. C[C@@H]1CN2N[C@]1(C)C2(C)C; Ea = 93 ± 1 kcal/mol   energy change 17 ± 1 kcal/mol
2. C[C@@H]1CN2NC[C@@H]1C2(C)C; Ea = 136 ± 1 kcal/mol   energy change -2 ± 1 kcal/mol